[R]c1cc(O)n[nH]1 ([1,5] hydrogen shift): computed barriers for 5 substituents R (electronic energies, gas phase; closed-shell steps only; lowest routes found; from a machine-learned potential, ±0.6 kcal/mol)

R = methoxymethyl: COCc1cc(O)n[nH]1 → COCc1cc(O)[nH]n1

barrier, kcal/mol
COCc1cc(O)n[nH]1 → COCc1cc(O)[nH]n1: 54.9
CC(C)(C)c1cc(O)n[nH]1 → CC(C)(C)c1cc(O)[nH]n1: 52.0
C[Si](C)(C)c1cc(O)n[nH]1 → C[Si](C)(C)c1cc(O)[nH]n1: 53.5
OB(O)c1cc(O)n[nH]1 → OB(O)c1cc(O)[nH]n1: 55.1
Oc1cc[nH]n1 → Oc1ccn[nH]1: 52.9